Easiest reactions found, calculated (electronic energies, gas phase; reactants and products apart; closed-shell steps only; from a machine-learned potential, ±0.6 kcal/mol)

Start: COCCC(=S)OCS
  C=S.COCCC(=O)S   Ea = 29.1 kcal/mol, ΔE = 14.3 kcal/mol
  COCCC(=O)SCS   Ea = 44.2 kcal/mol, ΔE = -12.6 kcal/mol  ([1,3] shift of a group)
  COCCC1(S)OCS1   Ea = 50.4 kcal/mol, ΔE = 14.3 kcal/mol
  C=S.COCCC(O)=S   Ea = 52.9 kcal/mol, ΔE = 16.6 kcal/mol
  C=CC(=S)OCS.CO   Ea = 59.5 kcal/mol, ΔE = 15.9 kcal/mol  (loss of methanol)
  COC/C=C(\S)OCS   Ea = 65.5 kcal/mol, ΔE = 17.0 kcal/mol  ([1,3] hydrogen shift)


Start: OCc1ccncc1.[SiH4]
  OCC1=CCN=CC1[SiH3]   Ea = 41.6 kcal/mol, ΔE = 1.4 kcal/mol  (addition)
  OCC1=CC([SiH3])N=CC1   Ea = 44.1 kcal/mol, ΔE = 1.6 kcal/mol  (addition)
  OCC1=CCN([SiH3])C=C1   Ea = 49.4 kcal/mol, ΔE = -9.4 kcal/mol  (addition)
  OCC1C=CN([SiH3])C=C1   Ea = 51.7 kcal/mol, ΔE = -11.8 kcal/mol  (addition)
  OCC1([SiH3])C=CNC=C1   Ea = 60.4 kcal/mol, ΔE = 1.0 kcal/mol  (addition)
  Cc1ccncc1.O[SiH3]   Ea = 68.1 kcal/mol, ΔE = -41.9 kcal/mol


Start: BO.OCS
  OBOCS.[H][H]   Ea = 22.9 kcal/mol, ΔE = -26.1 kcal/mol
  OCS[BH2-][OH2+]   Ea = 23.2 kcal/mol, ΔE = -2.2 kcal/mol  (addition)
  OBSCO.[H][H]   Ea = 26.4 kcal/mol, ΔE = -13.2 kcal/mol
  OBO.[CH2-][SH2+]   Ea = 39.4 kcal/mol, ΔE = 13.4 kcal/mol
  OBC(O)S.[H][H]   Ea = 43.9 kcal/mol, ΔE = -0.4 kcal/mol


Start: CSCC(C)(N)/C=C/O
  CSC/C(C)=C\C=O.N   Ea = 61.5 kcal/mol, ΔE = 3.3 kcal/mol  (loss of ammonia)
  CSCC(C)(N)CC=O   Ea = 62.2 kcal/mol, ΔE = -9.1 kcal/mol  ([1,3] hydrogen shift)
  CS/C=C(C)/C=C/O.N   Ea = 68.2 kcal/mol, ΔE = 9.6 kcal/mol  (loss of ammonia)
  C=C(/C=C/O)CSC.N   Ea = 73.3 kcal/mol, ΔE = 12.2 kcal/mol  (loss of ammonia)
  CNC(C)(/C=C/O)CS   Ea = 77.3 kcal/mol, ΔE = 7.4 kcal/mol
  C[C@@]1(N)CSC[C@@H]1CO   Ea = 96.8 kcal/mol, ΔE = -16.8 kcal/mol